[1,4] hydrogen shift, calculated (gas phase, no zero-point energy; closed-shell steps only; from a machine-learned potential, ±0.6 kcal/mol)

barrier, reaction energy in kcal/mol
C=C(F)C(=O)NC → C=[NH+][C-](O)C(=C)F: 62, 51
CC(=O)OCC(=O)SCC(=O)O → CC(=O)OC/C(O)=[S+]/C=C(/[O-])O: 44, 41
CC1CCC(=C=S)N1 → CC1CCC([C]S)=N1: 45, 30
CNNC(=O)C1=NN1 → CN/N=C(\[O-])C1=N[NH2+]1: 40, 24
COC1(O)CNC1=O → COC1([O-])C[NH+]=C1O: 48, 41
CCC1=C(O)[C@H](N)[C@]1(C)F → CCC1=C([O-])[C@H]([NH3+])[C@]1(C)F: 29, 24